Isomers, calculated energies in kcal/mol (gas phase, no zero-point energy; best shapes found; machine-learned potential, ±0.6 kcal/mol)

CBC(N=O)SC=N  0.0
CBC1=NONCS1  6.0
CBN1[C]SCNO1  17.1